Calculated reactions, lowest barriers found (electronic energies, gas phase; products apart; closed-shell steps only)

product, barrier, reaction energy (kcal/mol)

Start: C/[N+]([O-])=C/S
CN(O)C=S	2 ± 1	-10 ± 1
CN1OC1S	56 ± 1	14 ± 1
[CH2-]/[N+](O)=C/S	59 ± 1	40 ± 1

---

Start: CC(C)/C=[N+](/C)[O-]
CC(C)=CN(C)O	40 ± 1	6 ± 1
[CH2-]/[N+](O)=C/C(C)C	55 ± 1	38 ± 1
C[C@H]1C[C@@H]1N(C)O	56 ± 1	13 ± 1
C/C=C/N(C)OC	66 ± 1	16 ± 1
CO/N=C\C(C)C	75 ± 1	0 ± 1
[CH]N(C)OC(C)C	89 ± 1	40 ± 1

---

Start: CO/C=[N+](/C)[O-]
COC(C)N=O	53 ± 1	0 ± 1
CO/C=N\OC	72 ± 1	-4 ± 1

---

Start: COC/C=[N+](/C)[O-]
CO/C=C/N(C)O	37 ± 1	6 ± 1
[CH2-]/[N+](O)=C/COC	56 ± 1	36 ± 1
CN(O)C1COC1	56 ± 1	6 ± 1
CON(C)C1CO1	81 ± 1	15 ± 1

---

Start: C=C(C)/C=[N+](/C)[O-]
CC1=CN(C)OC1	31 ± 1	0 ± 1
C=C(C)[CH-][N+](=C)O	56 ± 1	34 ± 1
CC1=CC1N(C)O	61 ± 1	37 ± 1
[CH]N(C)OC(=C)C	78 ± 1	43 ± 1
C=C=C.[CH]N(C)O	87 ± 1	73 ± 1

---

Start: C/[N+]([O-])=C/CC#N
CN(O)/C=C/C#N	29 ± 1	1 ± 1
CN(O)/C=C\C#N	32 ± 1	3 ± 1
C=CN(C)OC#N	54 ± 1	25 ± 1
[CH2-]/[N+](O)=C/CC#N	57 ± 1	36 ± 1
C=C[N+](=C)[O-].[C-]#[NH+]	72 ± 1	49 ± 1
CO/N=C\CC#N	74 ± 1	-1 ± 1

---

Start: C/[N+]([O-])=C/C(F)(F)F
[CH2-]/[N+](O)=C/C(F)(F)F	58 ± 1	31 ± 1
CO/N=C\C(F)(F)F	73 ± 1	-1 ± 1
C=[N+]([O-])C=C(F)F.F	75 ± 1	33 ± 1
C[N+]([O-])=C=C(F)F.F	83 ± 1	57 ± 1
[CH]N(C)OC(F)(F)F	85 ± 1	36 ± 1
CN(O)[C]C(F)(F)F	111 ± 1	27 ± 1
C.[O-][N+]#CC(F)(F)F	119 ± 1	22 ± 1

---

Start: C/[N+]([O-])=C\Cl
CN(O)[C]Cl	44 ± 1	17 ± 1
CN1OC1Cl	44 ± 1	4 ± 1
[CH2-]/[N+](O)=C\Cl	54 ± 1	31 ± 1
CO/N=C/Cl	70 ± 1	-4 ± 1

---

Start: C/[N+]([O-])=C\c1cccs1
CN1OC1c1cccs1	46 ± 2	9 ± 1
CN(O)[C]c1cccs1	48 ± 1	25 ± 1
CO/N=C/c1cccs1	68 ± 1	-5 ± 1

---

Start: C/[N+]([O-])=C/CC(=O)O
CN(O)/C=C\C(=O)O	34 ± 1	3 ± 1
C=CN(C)OC(=O)O	44 ± 1	9 ± 1
CN1OC(=O)CC1O	55 ± 1	0 ± 1
[CH2-]/[N+](O)=C/CC(=O)O	61 ± 1	36 ± 1
CO/N=C\CC(=O)O	76 ± 1	2 ± 1
[CH]N(C)OCC(=O)O	96 ± 1	48 ± 1

---

Start: C/[N+]([O-])=C/c1ccco1
[CH2-]/[N+](O)=C/c1ccco1	56 ± 1	36 ± 1
CN1C=C(/C=C\C=O)O1	60 ± 1	34 ± 1
C/N=C/C1C=CC(=O)O1	86 ± 1	-39 ± 1
C[NH+]([O-])[C]c1ccco1	90 ± 1	82 ± 1

---

Start: CS/C=[N+](\C)[O-]
CSC1ON1C	40 ± 1	8 ± 1
CS[C]N(C)O	42 ± 1	15 ± 1
[CH2-]/[N+](O)=C\SC	52 ± 1	29 ± 1
CN(O)C1CS1	58 ± 1	-5 ± 1
CO/N=C/SC	71 ± 1	-7 ± 1